Addition, calculated barrier and reaction energy (electronic energies, gas phase; relative to separate molecules; closed-shell steps only; machine-learned potential, ±4 kJ/mol)

(barrier, reaction energy; kJ/mol)
N=C1CC=NC1.O=C1NCCO1>>NC1(OC2=NCCO2)CC=NC1  67  -6
C/C(N)=C(\C)P.CC=C=C1N=CC1=O>>CC(=N)[C@@](C)(P)[C@@H](C)/C=C1/N=CC1=O  104  -153
Nc1noc(=O)o1.O=C=C1C2=NC12>>NC1=NO[C@@](O)([C@@]23N=C2C3=C=O)O1  106  0
CC1C=CC1=N.CNC1=C(N)C1>>CN[C@@]1([C@H]2C[C@H](C)C2=N)CC1=N  114  -168
C#C/C(C)=N\O.O=C1OC=C2ONN12>>C#C[C@@](C)(N=O)[C@@]12COC(=O)N1NO2  118  -125
CC#CC(=N)N.NC(=O)[SiH2]O>>CC(=C=C(N)N)NC(=O)[SiH2]O  133  -36
C/N=C/C(C)N.CC(=S)/N=C/Br>>C=N[C@@H]([C@H](C)N)[C@H](Br)NC(C)=S  148  -147
CC(=S)SSN.NC(Cl)C(=O)O>>C=C(SSN)SC(O)(O)C(N)Cl  149  53
CC(F)N(N)O.S=C(S)C1N=N1>>CC(F)N(N)OC(S)(S)C1N=N1  183  -5
C/C(O)=N/F.CC(=N)SCO>>C/C(=N\C(C)(O)NF)SCO  274  0